Isomers, calculated energies in kcal/mol (gas phase, no zero-point energy; best shapes found; ±0.5 kcal/mol)

C/C(N)=C(/O)P < CC(N)C(O)=P < C/C([NH3+])=C(/[O-])P
0.0, 1.3, 26.4

---

C=C(F)OC(C)CC < CC[C@@H](C)[C@@]1(F)CO1 < C=C(OF)C(C)CC
0.0, 4.7, 73.9